Computed reactions, easiest found (gas phase, no zero-point energy; products apart; closed-shell steps only; machine-learned potential)

Start: C=CNC(CC)CSC
1. C/C=[NH+]\[C-](CC)CSC; barrier 54 ± 1 kcal/mol, ΔE 32 ± 1 kcal/mol
2. C/C=C/CSC.CC=N; barrier 58 ± 1 kcal/mol, ΔE 16 ± 1 kcal/mol
3. CC/C=C\SC.CC=N; barrier 62 ± 1 kcal/mol, ΔE 17 ± 1 kcal/mol
4. C/C=N/C(CC)CSC; barrier 64 ± 1 kcal/mol, ΔE -4 ± 1 kcal/mol

Start: OCC[C@@H]1CC[C@@H](CO)CC1
1. C=O.C[C@@H]1CC[C@@H](CO)CC1; barrier 98 ± 1 kcal/mol, ΔE 18 ± 1 kcal/mol
2. C=O.OCCC1CCCCC1; barrier 98 ± 1 kcal/mol, ΔE 20 ± 1 kcal/mol
3. CCC(CO)CC/C=C/CO; barrier 122 ± 1 kcal/mol, ΔE 22 ± 1 kcal/mol

Start: CCC(=N)C(CC)(CO)OC
1. C=O.CC/C(N)=C(\CC)CO; barrier 55 ± 1 kcal/mol, ΔE 17 ± 1 kcal/mol
2. CCC(=N)/C(=C\O)CC.CO; barrier 70 ± 1 kcal/mol, ΔE 6 ± 1 kcal/mol
3. CCC(=N)/C(=C/O)CC.CO; barrier 73 ± 1 kcal/mol, ΔE 12 ± 1 kcal/mol
4. C/C=C(\CO)OC.CCC=N; barrier 83 ± 1 kcal/mol, ΔE 26 ± 1 kcal/mol
5. C=O.CCC(=N)C(CC)OC; barrier 95 ± 1 kcal/mol, ΔE 21 ± 1 kcal/mol
6. CC.CCC(C#N)(CO)OC; barrier 106 ± 1 kcal/mol, ΔE 10 ± 1 kcal/mol

Start: O=Nc1n[nH]o[nH]o1
1. N=NC(=O)N=O.N=O; barrier 6 ± 1 kcal/mol, ΔE -11 ± 2 kcal/mol